Calculated reactions, lowest barriers found (gas phase, electronic energies; products apart; closed-shell steps only; machine-learned potential, ±0.6 kcal/mol)

Reactant: C=C1N=C(F)CC1C
Product: CC1=NC(F)=CC1C
Barrier: 76.2 kcal/mol
Reaction energy: 2.2 kcal/mol

Reactant: C=C1N=C(F)CC1C
Product: C=C(F)/N=C1/CC1C
Barrier: 78.0 kcal/mol
Reaction energy: 42.7 kcal/mol

Reactant: C=C1N=C(F)CC1C
Product: C#CC(C)CC(=N)F
Barrier: 102.9 kcal/mol
Reaction energy: 29.1 kcal/mol

Reactant: CCC(=S)C(C)[SiH2]C
Product: C/C=C(/S)C(C)[SiH2]C
Barrier: 57.5 kcal/mol
Reaction energy: 7.2 kcal/mol

Reactant: CCC(=S)C(C)[SiH2]C
Product: C/C=C(\S)CC.C=[SiH2]
Barrier: 57.7 kcal/mol
Reaction energy: 56.4 kcal/mol

Reactant: CCC(=S)C(C)[SiH2]C
Product: C=C[Si@H](C)[C@H](S)CC
Barrier: 58.0 kcal/mol
Reaction energy: 1.6 kcal/mol

Reactant: CCC(=S)C(C)[SiH2]C
Product: CC/C(S)=C(/C)[SiH2]C
Barrier: 59.9 kcal/mol
Reaction energy: 3.7 kcal/mol

Reactant: CCC(=S)C(C)[SiH2]C
Product: C/C=C(\S)C(C)[SiH2]C
Barrier: 61.6 kcal/mol
Reaction energy: 5.5 kcal/mol

Reactant: CCC(=S)C(C)[SiH2]C
Product: CC[C@]1(S)C[C@@H]1[SiH2]C
Barrier: 69.8 kcal/mol
Reaction energy: 11.8 kcal/mol

Reactant: CCC(=S)C(C)[SiH2]C
Product: C=C[SiH2]C.CCC=S
Barrier: 72.4 kcal/mol
Reaction energy: 31.3 kcal/mol

Reactant: CCC(=S)C(C)[SiH2]C
Product: CC=C=S.CC[SiH2]C
Barrier: 74.8 kcal/mol
Reaction energy: 31.0 kcal/mol

Reactant: C=C1CCN=C1N
Product: C=C1CCNC1=N
Barrier: 53.2 kcal/mol
Reaction energy: 3.0 kcal/mol

Reactant: C=C1CCN=C1N
Product: CC1=C(N)N=CC1
Barrier: 75.2 kcal/mol
Reaction energy: 2.9 kcal/mol

Reactant: C=C1CCN=C1N
Product: C=NC(N)=C1CC1
Barrier: 81.6 kcal/mol
Reaction energy: 47.1 kcal/mol

Reactant: C=C1CCN=C1N
Product: C=CCCN=C=N
Barrier: 93.1 kcal/mol
Reaction energy: 21.9 kcal/mol

Reactant: C=C1CCN=C1N
Product: C=C=C(N)/N=C\C
Barrier: 108.5 kcal/mol
Reaction energy: 42.3 kcal/mol

Reactant: CCC(O)NS
Product: CCC=O.NS
Barrier: 46.5 kcal/mol
Reaction energy: 13.9 kcal/mol

Reactant: CCC(O)NS
Product: CC/C=N/S.O
Barrier: 57.4 kcal/mol
Reaction energy: 10.3 kcal/mol

Reactant: CCC(O)NS
Product: CC/C=N\S.O
Barrier: 58.3 kcal/mol
Reaction energy: 10.8 kcal/mol

Reactant: CCC(O)NS
Product: C/C=C/NS.O
Barrier: 63.7 kcal/mol
Reaction energy: 16.6 kcal/mol

Reactant: CCC(O)NS
Product: C/C=C\O.NS
Barrier: 78.2 kcal/mol
Reaction energy: 22.4 kcal/mol

Reactant: CCC(O)NS
Product: CCC(=O)NS.[H][H]
Barrier: 80.8 kcal/mol
Reaction energy: 11.7 kcal/mol